Easiest reactions found, calculated (electronic energies, gas phase; products apart; closed-shell steps only)

reactant: CO[C@@](C)(S)C[C@@H]1C=NC1
product: C=N/C=C/CC(C)(S)OC
reaction energy: -6.1 ± 0.7 kcal/mol
barrier: 37.4 ± 0.7 kcal/mol

reactant: CO[C@@](C)(S)C[C@@H]1C=NC1
product: C=N/C=C\CC(C)(S)OC
reaction energy: -7.5 ± 0.7 kcal/mol
barrier: 38.5 ± 0.8 kcal/mol

reactant: CO[C@@](C)(S)C[C@@H]1C=NC1
product: CC(=S)CC1C=NC1.CO
reaction energy: 15.3 ± 0.7 kcal/mol
barrier: 39.0 ± 0.7 kcal/mol

reactant: CO[C@@](C)(S)C[C@@H]1C=NC1
product: C=CCN=C.COC(C)=S
reaction energy: 5.7 ± 0.7 kcal/mol
barrier: 70.2 ± 0.7 kcal/mol

reactant: CO[C@@](C)(S)C[C@@H]1C=NC1
product: [C-]#[N+]CCCC(C)(S)OC
reaction energy: -9.8 ± 0.7 kcal/mol
barrier: 76.5 ± 0.7 kcal/mol

---

reactant: C#C/N=C(/CSC)N=C(C)C
product: CSCC1=NC(C)(C)C=C=N1
reaction energy: 5.6 ± 0.8 kcal/mol
barrier: 24.7 ± 0.8 kcal/mol

---

reactant: C=C1CS/C1=C(\C)Cl
product: C=C=C1SCC1=C.Cl
reaction energy: 34.5 ± 0.6 kcal/mol
barrier: 71.6 ± 0.6 kcal/mol

reactant: C=C1CS/C1=C(\C)Cl
product: C=C1CS[C@@]12C[C@@H]2Cl
reaction energy: 17.0 ± 0.6 kcal/mol
barrier: 74.5 ± 2.1 kcal/mol

reactant: C=C1CS/C1=C(\C)Cl
product: CC(Cl)=C=C(C)C=S
reaction energy: 12.2 ± 0.6 kcal/mol
barrier: 90.0 ± 2.1 kcal/mol